Calculated reactions, lowest barriers found (gas phase, no zero-point energy; reactants and products apart; closed-shell steps only)

CS[C@H]1N[C@@H]1CCl

| product | reaction energy (eV) | barrier (eV) | kind |
|---|---|---|---|
| CS/C=[NH+]/[CH-]CCl | 0.69 ± 0.02 | 1.73 ± 0.02 | ring opening |
| CS/C=C(/N)CCl | -0.61 ± 0.02 | 2.77 ± 0.09 |  |
| CSC(N)/C=C/Cl | -0.39 ± 0.02 | 3.12 ± 0.02 |  |
| CNC(C=S)CCl | -0.20 ± 0.02 | 3.16 ± 0.02 |  |
| C=C1NC1SC.Cl | 1.16 ± 0.02 | 3.35 ± 0.02 | loss of hydrogen chloride |

C=NC1C=N1.Cc1cc(F)n(C)n1

| product | reaction energy (eV) | barrier (eV) | kind |
|---|---|---|---|
| C=NC1=N[C@H]1[C@]1(F)CC(C)=NN1C | -0.57 ± 0.04 | 1.68 ± 0.04 | addition |
| CC1=NN(C)C(F)(C/N=C2C=N\2)C1 | -0.28 ± 0.04 | 2.17 ± 0.04 | addition |

C=C(CF)NO.CCC(=S)OO

| product | reaction energy (eV) | barrier (eV) | kind |
|---|---|---|---|
| CCC(=O)SC(CO)(CF)NO | -3.48 ± 0.04 | 0.60 ± 0.04 |  |
| CCC(S)(C/C(CF)=N/O)OO | -0.92 ± 0.04 | 0.61 ± 0.04 | addition |
| CCC(S)(C/C(CF)=N\O)OO | -0.94 ± 0.04 | 1.14 ± 0.04 | addition |
| CCC(OO)SC/C(CF)=N/O | -0.79 ± 0.04 | 1.39 ± 0.04 | addition |
| CCC(=S)OOC(C)(CF)NO | -0.69 ± 0.04 | 1.80 ± 0.04 | addition |
| CCC(=S)OOCC(CF)NO | -0.44 ± 0.04 | 2.78 ± 0.04 | addition |

C/N=N/CNC

| product | reaction energy (eV) | barrier (eV) | kind |
|---|---|---|---|
| CN/C=N/NC | -0.26 ± 0.02 | 2.75 ± 0.02 | [1,3] hydrogen shift |
| C=NNCNC | 0.01 ± 0.02 | 2.84 ± 0.02 | [1,3] hydrogen shift |
| C=NN=C.CN | 0.70 ± 0.02 | 3.05 ± 0.02 | loss of methylamine |